Isomers, calculated energies in kcal/mol (gas phase, electronic energies; best shapes found; from a machine-learned potential)

| isomer | energy |
|---|---|
| CC=C=C/C(F)=N/C | 0.0 |
| CCC#C/C(F)=N/C | 4.1 ± 0.6 |
| CC=C=C=C(F)NC | 19.6 ± 0.6 |

---

| isomer | energy |
|---|---|
| C/C(F)=C/C1=CCC(O)C1 | 0.0 |
| CC1=C[C@@](C)(F)[C@H]1CC=O | 12.8 ± 0.7 |
| C[C@H]1C(CC=O)=C[C@@]1(C)F | 15.2 ± 0.7 |
| C[C@@]1(F)C=C2C[C@@H](O)C[C@@H]21 | 21.2 ± 0.7 |

---

| isomer | energy |
|---|---|
| C/C=C/C(C)=S | 0.0 |
| C=C/C=C(\C)S | 5.6 ± 0.4 |
| C=C(S)/C=C/C | 5.7 ± 0.4 |
| CC1C=C(S)C1 | 14.9 ± 0.4 |

---

| isomer | energy |
|---|---|
| N=C1CCNC(C=O)=C1F | 0.0 |
| NC1=C(F)C(C=O)=NCC1 | 4.0 ± 0.7 |
| NC1CC=NC(C=O)=C1F | 10.1 ± 0.7 |
| NC1=C(F)/C(=C\[O-])[NH+]=CC1 | 21.1 ± 0.7 |
| N[C@@]12CC=N[C@]1(C=O)[C@H]2F | 21.4 ± 0.7 |
| NC1=CCN2[C@@H](C=O)[C@]12F | 22.4 ± 0.7 |
| C=N/C(C=O)=C(/F)C(=C)N | 25.5 ± 0.7 |

---

| isomer | energy |
|---|---|
| CC(=O)C1NN=CC1=O | 0.0 |
| CC(=O)CC(=O)C=[N+]=[N-] | 8.3 ± 0.6 |
| CC(=O)OC1=CN=NC1 | 8.8 ± 0.6 |
| CC(=O)Cc1cnno1 | 15.4 ± 0.6 |
| CC(=O)C/N=N\C=C=O | 37.0 ± 0.6 |

---

| isomer | energy |
|---|---|
| C[C@@H]1C(=N)CP[C@@H]1C | 0.0 |
| CCC1(C)PCC1=N | 12.6 ± 0.6 |
| C/C=C(/C)C(=N)CP | 19.4 ± 0.6 |
| C=C/C(C)=C(\N)CP | 20.2 ± 0.6 |
| CC[C@@]1(C)C(=N)[C@@H]1P | 39.0 ± 0.6 |

---

| isomer | energy |
|---|---|
| CCC1=CCC1=C=O | 0.0 |
| C=CC(=C=C=O)CC | 1.2 ± 0.3 |
| CC=C=CCC=C=O | 4.8 ± 0.3 |
| O=C=C1CCC12CC2 | 8.7 ± 0.3 |
| CC[C@@]12C=C[C@@H]1C2=O | 22.4 ± 0.3 |
| CCC1=CC=C1C=O | 26.3 ± 0.3 |

---

| isomer | energy |
|---|---|
| COC=C=CO | 0.0 |
| C#CC(O)OC | 1.2 ± 0.2 |
| C=C1OC1OC | 4.5 ± 0.2 |

---

| isomer | energy |
|---|---|
| CC1=C(O)C(Cl)=C(C)C1 | 0.0 |
| C=C1CC(C)C(O)=C1Cl | 0.6 ± 0.6 |
| CC1=CC(C)C(Cl)=C1O | 1.0 ± 0.6 |
| C=C1CC(C)C(Cl)=C1O | 1.7 ± 0.6 |
| CC1=CC(C)C(O)=C1Cl | 1.7 ± 0.6 |
| CC(=C=O)C/C(C)=C/Cl | 18.5 ± 0.6 |

---

| isomer | energy |
|---|---|
| CN/C(C[SiH3])=N/N | 0.0 |
| C/N=C(\C[SiH3])NN | 2.4 ± 0.5 |
| C[NH2+]/C(=C\[SiH3])[N-]N | 40.6 ± 0.5 |